Computed reactions and their energies (gas phase, no zero-point energy; reactants and products apart; closed-shell steps only; from a machine-learned potential)

**CNC(C)(C)OCO**
  CN=C(C)C.OCO   ΔE 11.6 ± 0.6 kcal/mol
  C=O.CNC(C)(C)O   ΔE 14.9 ± 0.6 kcal/mol
  CC(C)=O.CNCO   ΔE 6.8 ± 0.6 kcal/mol
  C=C(C)OCO.CN   ΔE 20.5 ± 0.6 kcal/mol
  C.C/N=C(\C)OCO   ΔE 3.3 ± 0.6 kcal/mol


**CPC(O)(F)Cl.O=C=CN1CO1**
  CPC(F)(Cl)O/C(O)=C\N1CO1   ΔE -11.3 ± 0.8 kcal/mol


**CNC1=C(N)CSN1**
  C[N-]C1=C(N)CS[NH2+]1   ΔE 44.4 ± 0.6 kcal/mol
  CNC1=NSCC1N   ΔE -17.3 ± 0.6 kcal/mol


**CNC(O)CF**
  CN.O=CCF   ΔE 18.2 ± 0.4 kcal/mol
  CNCC=O.F   ΔE 9.0 ± 0.4 kcal/mol
  C/N=C/CF.O   ΔE 12.8 ± 0.4 kcal/mol
  CN/C=C/F.O   ΔE 18.0 ± 0.4 kcal/mol
  C/N=C\CF.O   ΔE 16.4 ± 0.4 kcal/mol
  CN.O/C=C\F   ΔE 24.3 ± 0.4 kcal/mol
  C=C(O)NC.F   ΔE 6.0 ± 0.4 kcal/mol
  CNC1CO1.F   ΔE 25.9 ± 0.4 kcal/mol


**O=C1SCC2=NC12**
  [O-]C1=C[N+]#CCS1   ΔE 10.2 ± 0.5 kcal/mol
  C=C1C=N1.O=C=S   ΔE 5.9 ± 0.5 kcal/mol
  N=C1CSC1=C=O   ΔE -11.6 ± 0.5 kcal/mol


**CCP(Br)OC(=C=S)C(C)N**
  CCP(Br)O[C@]1(C=S)N[C@H]1C   ΔE 0.1 ± 0.8 kcal/mol
  CCC(=S)[C@]1([C@@H](C)N)OP1Br   ΔE -7.4 ± 0.8 kcal/mol


**C=NNC(C)(S)CCC**
  C=N[NH2+]C(C)([S-])CCC   ΔE 26.7 ± 0.6 kcal/mol
  C=N/N=C(\C)CCC.S   ΔE 11.6 ± 0.6 kcal/mol
  CCCC1(C)NNCS1   ΔE -10.3 ± 0.6 kcal/mol
  C=NNC(=C)CCC.S   ΔE 20.9 ± 0.6 kcal/mol
  CC/C=C(/C)S.CN=N   ΔE 22.0 ± 0.6 kcal/mol
  CCCC(C)(S)/N=N/C   ΔE 0.6 ± 0.6 kcal/mol
  C=NNC(C)=S.CCC   ΔE 5.8 ± 0.6 kcal/mol
  C.C=NNC(=S)CCC   ΔE 3.4 ± 0.6 kcal/mol


**O=NC1=C(O)CN=C=C1F**
  O=C1CN=C=C(F)/C1=N/O   ΔE -18.3 ± 0.7 kcal/mol
  C=C(O)/C(N=O)=C(/F)C#N   ΔE -32.5 ± 0.7 kcal/mol
  [O-]/N=C1\C(F)=C=[N+]=CC1O   ΔE 11.2 ± 2.1 kcal/mol
  [O-]/N=C1\C(F)=C=[NH+]C=C1O   ΔE -27.0 ± 0.7 kcal/mol
  O=NC1=C(F)C2=NCC21O   ΔE 30.7 ± 2.1 kcal/mol


**CC/C(=N/C)ON1C=C1**
  CCC(=O)N(C)C1C=N1   ΔE -75.2 ± 0.6 kcal/mol
  CC/C(=N/C)OC1C=N1   ΔE -53.6 ± 0.6 kcal/mol


**C/C=C(\CSC)NN**
  C=C(CC)NN.C=S   ΔE 25.1 ± 0.6 kcal/mol


**CCC1(C(C)Cl)CC1**
  C=CC1(CC)CC1.Cl   ΔE 20.6 ± 0.6 kcal/mol
  C/C=C(/CC)CCCl   ΔE -5.0 ± 0.6 kcal/mol
  C=C[C@H](CC)[C@@H](C)Cl   ΔE -4.8 ± 0.6 kcal/mol
  CCC1(CCCl)CC1   ΔE 2.9 ± 0.6 kcal/mol
  CCC(CC)=C(C)Cl   ΔE -7.2 ± 0.6 kcal/mol


**N/C=C(/F)CN**
  C=C(F)C=N.N   ΔE 9.0 ± 0.4 kcal/mol
  N=C/C(F)=C\N.[H][H]   ΔE 23.6 ± 0.4 kcal/mol
  N=CC(F)CN   ΔE -2.3 ± 0.4 kcal/mol
  C=C(F)C(N)N   ΔE -2.9 ± 0.4 kcal/mol
  F.NC=C=CN   ΔE 22.2 ± 0.4 kcal/mol
  C=N.N/C=C\F   ΔE 23.1 ± 0.4 kcal/mol
  F.NC#CCN   ΔE 27.8 ± 0.4 kcal/mol